Computed reactant, transition state and product (gas phase, no zero-point energy; from a machine-learned potential, ±0.7 kcal/mol)

CC1([SiH3])CCC=C=C1F → C#C/C(F)=C(/C)[SiH3].C=C (retro-[4+2] cycloaddition)

Start (Å)
C -0.031 1.298 1.711
C 0.161 0.319 0.550
Si 1.501 1.001 -0.594
C -1.198 0.114 -0.206
C -1.200 -0.987 -1.291
C -0.056 -1.970 -1.106
C 0.505 -2.031 0.098
C 0.466 -1.075 1.017
F 0.398 -1.317 2.335
H -0.808 0.946 2.389
H 0.885 1.417 2.287
H -0.327 2.278 1.333
H 1.599 0.234 -1.850
H 2.800 0.986 0.107
H 1.137 2.398 -0.919
H -1.505 1.061 -0.656
H -1.939 -0.126 0.560
H -1.057 -0.542 -2.279
H -2.171 -1.482 -1.317
H 0.354 -2.452 -1.984

Saddle point (Å), 43.4 kcal/mol above the start
C 0.098 1.231 1.986
C 0.501 0.294 0.875
Si 1.525 1.034 -0.496
C -1.438 0.262 -0.649
C -1.413 -0.864 -1.466
C 0.081 -2.105 -1.114
C 0.563 -1.963 0.042
C 0.428 -1.058 1.073
F -0.050 -1.536 2.243
H -0.591 0.757 2.680
H 0.974 1.557 2.551
H -0.372 2.124 1.575
H 1.431 0.325 -1.781
H 2.942 1.089 -0.076
H 1.050 2.423 -0.672
H -1.111 1.221 -1.025
H -2.029 0.276 0.254
H -1.147 -0.709 -2.505
H -2.154 -1.631 -1.291
H 0.225 -2.657 -2.022

Product (Å), +14.5 kcal/mol from the start
C 0.450 0.853 2.245
C 0.711 -0.003 1.035
Si 1.589 0.802 -0.397
C -2.077 1.217 -1.033
C -1.810 0.140 -1.768
C 0.587 -3.016 -0.953
C 0.475 -2.210 -0.062
C 0.317 -1.280 1.005
F -0.319 -1.829 2.067
H 0.057 0.276 3.077
H 1.369 1.347 2.568
H -0.264 1.641 1.998
H 1.532 -0.006 -1.624
H 2.998 1.025 -0.010
H 0.970 2.122 -0.623
H -1.882 2.214 -1.401
H -2.497 1.131 -0.040
H -1.387 0.225 -2.759
H -1.998 -0.858 -1.397
H 0.694 -3.718 -1.743

Changing bonds at start, saddle and product (Å; atoms numbered as listed): C2–C4 1.57, 2.47, 3.68; C5–C6 1.52, 1.97, 4.05


CC1=NC2=C(Cl)C2C1 → CC1=N[C]C(Cl)=CC1 (ring opening)

Start (Å)
C -1.590 -0.165 1.415
C -0.600 -0.343 0.318
N -0.215 -1.517 -0.063
C 0.811 -1.237 -0.983
C 2.028 -0.758 -1.015
Cl 3.478 -0.781 -0.133
C 0.933 0.192 -1.431
C 0.106 0.856 -0.332
H -1.959 -1.130 1.747
H -2.424 0.453 1.082
H -1.123 0.349 2.256
H 0.813 0.496 -2.461
H -0.604 1.583 -0.723
H 0.699 1.360 0.437

Saddle point (Å), 11.8 kcal/mol above the start
C -1.790 -0.164 1.244
C -0.629 -0.343 0.331
N -0.160 -1.514 0.061
C 1.042 -1.460 -0.592
C 2.060 -0.655 -0.792
Cl 3.765 -0.862 -0.873
C 1.157 0.365 -1.203
C 0.138 0.857 -0.218
H -2.218 -1.129 1.498
H -2.548 0.470 0.785
H -1.462 0.334 2.158
H 0.961 0.531 -2.256
H -0.542 1.569 -0.683
H 0.577 1.357 0.655

Product (Å), -6.0 kcal/mol from the start
C -1.551 -0.135 1.490
C -0.647 -0.346 0.326
N -0.141 -1.501 0.053
C 0.739 -1.767 -0.872
C 1.787 -0.758 -0.872
Cl 3.404 -1.140 -1.301
C 1.303 0.503 -0.868
C -0.146 0.780 -0.524
H -1.684 -1.066 2.033
H -2.527 0.230 1.168
H -1.131 0.617 2.159
H 1.904 1.316 -1.249
H -0.717 0.908 -1.453
H -0.240 1.717 0.027

Bond lengths, start to saddle to product (Å; atoms in order): C4–C7 1.50, 1.93, 2.34


C=NO/C(O)=C(/C)C#CCC → C=NOC(=O)C(C)C#CCC ([1,3] hydrogen shift)

Start (Å)
C -0.036 -2.605 -2.688
N 0.522 -2.538 -1.549
O -0.373 -1.938 -0.624
C 0.194 -1.914 0.605
O 0.391 -3.157 1.092
C 0.435 -0.760 1.248
C 0.939 -0.740 2.670
C 0.201 0.486 0.599
C 0.048 1.583 0.113
C -0.174 2.888 -0.505
C -1.613 3.079 -0.980
H 0.559 -3.032 -3.481
H -1.046 -2.254 -2.864
H 0.871 -3.095 1.922
H 1.637 -1.556 2.873
H 1.476 0.187 2.852
H 0.123 -0.800 3.391
H 0.510 3.003 -1.348
H 0.086 3.667 0.213
H -2.307 3.003 -0.145
H -1.881 2.318 -1.710
H -1.734 4.058 -1.441

Saddle point (Å), 51.7 kcal/mol above the start
C 0.673 -1.769 -2.617
N 0.898 -1.611 -1.377
O 0.010 -2.469 -0.649
C 0.001 -2.177 0.638
O -0.467 -3.074 1.419
C 0.288 -0.961 1.346
C 1.534 -0.994 2.232
C 0.017 0.287 0.698
C -0.228 1.362 0.197
C -0.567 2.645 -0.415
C -2.047 2.746 -0.781
H 1.300 -1.191 -3.279
H -0.094 -2.433 -2.996
H -0.511 -2.043 2.105
H 1.685 -1.981 2.664
H 2.426 -0.721 1.664
H 1.419 -0.281 3.045
H 0.045 2.794 -1.307
H -0.302 3.446 0.276
H -2.668 2.633 0.105
H -2.321 1.962 -1.485
H -2.264 3.711 -1.237

Product (Å), -17.2 kcal/mol from the start
C 1.290 -1.589 -2.336
N 1.129 -1.435 -1.085
O 0.220 -2.410 -0.619
C -0.171 -2.251 0.683
O -0.827 -3.132 1.160
C 0.221 -0.999 1.458
C 1.697 -1.024 1.879
C -0.160 0.240 0.781
C -0.486 1.281 0.264
C -0.905 2.519 -0.390
C -2.397 2.524 -0.721
H 1.984 -0.911 -2.810
H 0.767 -2.351 -2.902
H -0.385 -1.089 2.360
H 1.922 -1.961 2.388
H 2.345 -0.918 1.016
H 1.882 -0.202 2.566
H -0.321 2.654 -1.301
H -0.666 3.362 0.261
H -2.991 2.422 0.184
H -2.646 1.697 -1.382
H -2.674 3.456 -1.213

Changing bonds at start, saddle and product (Å; atoms numbered as listed): O5–H14 0.96, 1.24, 2.41; C6–H14 2.47, 1.54, 1.09